Isomers, calculated energies in kcal/mol (gas phase, no zero-point energy; best shapes found; machine-learned potential, ±0.6 kcal/mol)

isomer,energy
O=C(F)C(O)CO,0.0
O=C(CO)C(O)F,9.3
O/C=C(/O)C(O)F,20.0
OC/C(O)=C(/O)F,22.8
OC[C@@]1(O)O[C@@H]1F,27.9

isomer,energy
C[C@@H]1ON=C(CN)[C@@H]1N,0.0
CC/C(N)=C(/CN)N=O,10.5
C[C@@H]1ON/C(=C/N)[C@@H]1N,13.6
C/C=C(\N)C(CN)N=O,25.0
C[C@@H]1ON[C@@]2(CN2)[C@@H]1N,26.9
C=C[C@@H](N)[C@H](CN)N=O,33.1

isomer,energy
C1CCC2(CC1)CS2,0.0
SCC1=CCCCC1,4.1
C1CC[C@@H]2SC[C@H]2C1,9.3
C=CCC(C=C)CS,28.8

isomer,energy
CC#CSC(=O)C1(C)CC1,0.0
C=C/C(C)=C(\O)SC#CC,9.0
CC1[C]SC(=O)C2(CC2)C1,17.0
CC#COC(=S)C1(C)CC1,23.8